Lowest calculated barriers found (gas phase, electronic energies; products apart; closed-shell steps only; machine-learned potential)

C[SiH2]OC(C)OC(C)(C)O
1. CC(C)=O.C[SiH2]OC(C)O; barrier 46.7 ± 0.7 kcal/mol, ΔE 9.7 ± 0.7 kcal/mol  (loss of acetone)
2. C=C(C)OC(C)O[SiH2]C.O; barrier 67.2 ± 0.7 kcal/mol, ΔE 20.6 ± 0.7 kcal/mol  (loss of water)
3. C.C[SiH2]OC(C)OC(C)=O; barrier 86.8 ± 0.7 kcal/mol, ΔE -3.6 ± 0.7 kcal/mol  (loss of methane)
CCC1OCC=C1C
1. C=C.CC1=COCC1; barrier 63.2 ± 0.3 kcal/mol, ΔE 27.8 ± 0.3 kcal/mol  (loss of ethylene)
2. C=CC(C)C(=O)CC; barrier 66.3 ± 2.0 kcal/mol, ΔE -1.9 ± 0.3 kcal/mol
3. CC/C=C(\C)CC=O; barrier 67.4 ± 0.3 kcal/mol, ΔE 2.1 ± 0.3 kcal/mol
4. C/C=C\C(C)=C/CO; barrier 69.5 ± 0.3 kcal/mol, ΔE 13.0 ± 0.4 kcal/mol
5. CC.Cc1ccoc1; barrier 74.0 ± 0.3 kcal/mol, ΔE 5.3 ± 0.3 kcal/mol  (loss of ethane)
CC1=C=NNC=C1
1. C/C(C#N)=C/C=N; barrier 3.0 ± 0.5 kcal/mol, ΔE -54.4 ± 0.5 kcal/mol  (ring opening)
C=NOC#CC(=C)C(C)=C=O
1. C#N.C=C(C=C=O)C(C)=C=O; barrier 8.9 ± 0.8 kcal/mol, ΔE -59.0 ± 0.8 kcal/mol  (loss of hydrogen cyanide)
C/C=N/C[C@H]1ON[C@@]1(C)CF
1. C/C=N/CC=O.CC(=N)CF; barrier 41.7 ± 2.1 kcal/mol, ΔE -31.6 ± 0.8 kcal/mol  (retro-[2+2] cycloaddition)
2. C=C(CF)C(C/N=C/C)ON; barrier 91.3 ± 0.8 kcal/mol, ΔE -1.0 ± 0.8 kcal/mol
C=C/N=C1/O/C(=N\C)C1=C
1. C/N=C1\OC2=C1CCC=N2; barrier 38.0 ± 0.7 kcal/mol, ΔE 0.9 ± 0.7 kcal/mol  (ring closure (ring of 6))
2. C=C=NC1=C(C)/C(=N/C)O1; barrier 53.6 ± 0.7 kcal/mol, ΔE 18.8 ± 0.7 kcal/mol  ([1,5] hydrogen shift)
O[C@H]1N[C@@]12CC=NC2
1. NC1(C=O)CC=NC1; barrier 41.9 ± 0.6 kcal/mol, ΔE -18.8 ± 0.6 kcal/mol
2. NC(O)C1=CC=NC1; barrier 60.4 ± 0.6 kcal/mol, ΔE -17.7 ± 0.6 kcal/mol
3. C1=NCC2(C=N2)C1.O; barrier 66.5 ± 0.6 kcal/mol, ΔE 22.9 ± 0.6 kcal/mol  (loss of water)
4. NC(O)C1=CN=CC1; barrier 71.1 ± 0.6 kcal/mol, ΔE -15.6 ± 0.6 kcal/mol
5. C1N[C@H]2C[C@@]13N[C@@H]3O2; barrier 94.1 ± 0.6 kcal/mol, ΔE 40.1 ± 0.6 kcal/mol
CCC(F)(C=O)CN
1. C=N.CC/C(F)=C\O; barrier 46.2 ± 0.6 kcal/mol, ΔE 35.5 ± 0.6 kcal/mol
2. CC[C@]1(F)CN[C@H]1O; barrier 52.2 ± 0.6 kcal/mol, ΔE 10.2 ± 0.6 kcal/mol
3. CC/C(C=O)=C\N.F; barrier 62.5 ± 0.6 kcal/mol, ΔE 0.4 ± 0.6 kcal/mol  (loss of hydrogen fluoride)
4. C=O.CC/C(F)=C/N; barrier 62.8 ± 0.6 kcal/mol, ΔE 27.0 ± 0.6 kcal/mol  (loss of formaldehyde)
5. C=C.NC/C(F)=C\O; barrier 65.2 ± 0.6 kcal/mol, ΔE 36.4 ± 0.6 kcal/mol  (loss of ethylene)
6. C=C.NC/C(F)=C/O; barrier 65.5 ± 0.6 kcal/mol, ΔE 36.2 ± 0.6 kcal/mol  (loss of ethylene)
7. CCC(=C=O)CN.F; barrier 74.5 ± 0.6 kcal/mol, ΔE 15.4 ± 0.6 kcal/mol  (loss of hydrogen fluoride)